Isomers by computed energy, kJ/mol (gas phase, electronic energies; best shapes found; ±3 kJ/mol)

O=C(F)c1nccs1 < O=c1sccnc1F < [O-]/C(F)=C1/[NH+]=C=CS1 < C=C=NC(=S)C(=O)F < O=C=C1[N-]C=C[S+]1F
0, 85, 194, 202, 272

C=C=NCC/C=N\N < C=CN(N)C(=C)N=C < C=C1[N-]CCC=[N+]1N
0, 17, 93

CCC(=O)/C(O)=C/C=C=O < CCC(=O)C(=O)CC=C=O < C/C=C1\O[C@@H]2[C@@H](O)[C@@H]2C1=O < CCC(=O)C(=O)C1C=C1O
0, 20, 88, 182

C[C@@H]1CN[C@](C)(C=O)S1 < C[C@@H]1CN[C@@H](C)C(=S)O1 < CC1=NC[C@@H](C)O[C@@H]1S < CC1=C(S)OC(C)CN1 < C[C@@H]1CN[C@@]2(C)S[C@H]2O1 < CC(=S)[C@@H]1NC[C@@H](C)O1 < C=C1NC[C@@H](C)O[C@@H]1S < [CH]S/C(C)=N/CC(C)O
0, 29, 31, 43, 52, 54, 59, 292

C[C@]1(N)CCO[C@@]1(C)[SiH3] < C[C@H]([SiH3])[C@@](C)(N)CC=O < C=C([SiH3])C(C)(N)CCO < CCOC(C)([SiH3])C(C)=N < CC(=N)CCOC(C)[SiH3]
0, 5, 39, 42, 60

C[C@@H]1CC(=O)[C@](N)(F)C1 < C[C@@H]1C=C(O)[C@](N)(F)C1 < N[C@@]1(F)C[C@H]2C[C@]1(O)C2 < C=CCC(N)(F)C(=C)O < C[C@@H]1C[C@@]2(O)N[C@@]2(F)C1 < C[C@@H]1C[C@@]2(O)[C@@H]1[C@@]2(N)F
0, 40, 80, 114, 119, 184

CB1OCNC1(C)F < C=NC(C)(F)B(C)O < C=[NH+][B-](C)(O)C(=C)F
0, 18, 70

CN1CS/C(=C\F)C1 < CN(C)CSC#CF < CN1CC2[C-](F)[S+]2C1
0, 212, 218

C/C=[N+](S)/C([O-])=N/C#N < CC1O/C(=N\C#N)N1S < C/C=[N+](S)\C([O-])=N\C#N
0, 15, 27

CCCCN=C=S < CCCCSC#N < CCCC1SC1=N
0, 14, 78